Isomers, calculated energies in kcal/mol (gas phase, no zero-point energy; best shapes found)

| isomer | energy |
|---|---|
| O=C/C=C\CCS | 0.0 |
| OC/C=C\C=C/S | 9.5 ± 0.5 |
| CO/C=C/C=C/S | 14.2 ± 0.5 |
| C1O[C@@H]1C[C@@H]1CS1 | 19.2 ± 0.5 |
| OCC=C=CCS | 24.0 ± 0.5 |
| SC/C=C\C1CO1 | 24.3 ± 0.5 |

| isomer | energy |
|---|---|
| CC1CCC=NC1=O | 0.0 |
| C=CCC(C)N=C=O | 6.8 ± 0.6 |
| C[C@@H]1C[C@@H]2CN2C1=O | 17.6 ± 0.6 |
| CC(=C=O)CC1CN1 | 43.6 ± 0.6 |
| C[C@@H](C=O)C[C@@H]1C=N1 | 49.0 ± 0.6 |
| C[C@@H]1C[C@@H]2COC1=N2 | 85.5 ± 0.6 |

| isomer | energy |
|---|---|
| CC1=CC(Cl)OC(=O)C1 | 0.0 |
| C=C(O)/C(C)=C(/Cl)C=O | 28.3 ± 0.6 |
| C[C@@]1([C@H](Cl)C=O)CC1=O | 44.6 ± 0.6 |
| C[C@@]12C=C1O[C@H](O)[C@H]2Cl | 85.4 ± 0.6 |

| isomer | energy |
|---|---|
| CC(=O)c1cccc(/C=C/C(F)(F)F)c1 | 0.0 |
| O=CCc1cccc(/C=C/C(F)(F)F)c1 | 8.6 ± 1.1 |
| FC(F)(F)/C=C/c1cccc(C2CO2)c1 | 29.3 ± 1.1 |

| isomer | energy |
|---|---|
| CSC(=O)/N=C(\Br)C1(F)CS1 | 0.0 |
| CSC(=O)/N=C(Br)/C(F)=C\S | 0.0 |
| CSC(=O)/N=C(\Br)C(F)C=S | 4.2 ± 0.8 |
| CSC(=O)NC1(Br)SC=C1F | 4.7 ± 0.8 |
| CSC1=NC(Br)=C(F)CSO1 | 19.8 ± 0.8 |
| CS/C(O)=N/[C@@]1(Br)[C@@H]2S[C@@]21F | 45.4 ± 0.8 |

| isomer | energy |
|---|---|
| C[C@@H]1CN2C[C@@]1(C)N=CN2 | 0.0 |
| C=CC(C)(/C=N/C)NC=N | 5.3 ± 0.7 |
| C=CC(C)(CN=C)NC=N | 9.7 ± 0.7 |
| C=CC(C)(/C=N\C)NC=N | 14.3 ± 0.7 |
| C=CC1(C)CN(C)NC=N1 | 20.0 ± 0.7 |
| CC1C2(C)C[N+]1(C)N=C[N-]2 | 34.0 ± 0.8 |
| C=CC1(C)C[NH+](C)N=C[N-]1 | 34.2 ± 0.7 |

| isomer | energy |
|---|---|
| C=C[C@](C#N)(/C=C/C)[C@H](C)S | 0.0 |
| C=C=C1N[C@H](C)C=C1[C@H](C)S | 14.1 ± 0.8 |
| C/C=C/[C@@]12C(N)=C1CS[C@H]2C | 35.6 ± 0.8 |
| C=C1C(=N)[C@@]1(/C=C/C)[C@H](C)S | 41.5 ± 0.8 |

| isomer | energy |
|---|---|
| CC(C)/C=C\c1ccccc1 | 0.0 |
| C[C@@H]1CC=C2C=CC=C[C@@H]2C1 | 9.4 ± 0.5 |
| CC(C)=C/C=C1/C=CC=CC1 | 23.7 ± 0.4 |

| isomer | energy |
|---|---|
| N/C=C\CCCO/C=N/O | 0.0 |
| ON1NC[C@@H]2CCCO[C@@H]21 | 0.9 ± 0.7 |
| NC[C@@H]1CCCO[C@@H]1N=O | 4.0 ± 0.7 |
| NC/C=C/CCO/C=N\O | 7.9 ± 0.7 |
| C=CC[C@@H](CN)[C@H](O)N=O | 13.6 ± 0.7 |

| isomer | energy |
|---|---|
| C/C(Cl)=N/C(C)Cl | 0.0 |
| C/C(Cl)=N/CCCl | 1.5 ± 0.5 |
| C/C=N/C(C)(Cl)Cl | 6.0 ± 0.5 |
| C=C(Cl)NC(C)Cl | 6.9 ± 0.5 |
| C=CNC(C)(Cl)Cl | 10.8 ± 0.5 |